Hydrogen shift, calculated (electronic energies, gas phase; closed-shell steps only; from a machine-learned potential, ±0.5 kcal/mol)

(reaction energy; kcal/mol)
NC1NCC=CP1>>NC1[NH2+]CC=C[P-]1  27
CCC1=C(C)SCN1N>>CC[C-]1C(C)SC=[N+]1N  33
COCC1=COCS1>>COCC1=[S+][CH-]OC1  39
COC1CCN/C1=C(/C)Br>>COC1[CH-]C[NH2+]/C1=C(/C)Br  70
CC(=O)Cc1ccccc1>>CC(=O)/C=C1/C=CC=CC1  26
C=CCc1ccc(OC)cc1>>C=C/C=C1/C=CC(OC)=CC1  23